Calculated reaction path (electronic energies, gas phase; ±0.8 kcal/mol)

CC[C@@H]1SC(F)=CC(=O)[C@H]1C → C/C=C/CC.O=C=CC(F)=S (retro-[4+2] cycloaddition)

22
reactant, positions in Å
C 0.94 -2.06 -1.84
C 1.07 -0.82 -0.96
C 0.04 -0.76 0.17
S -1.67 -0.67 -0.48
C -1.71 1.02 -0.83
F -2.75 1.33 -1.61
C -0.88 1.99 -0.42
C 0.22 1.75 0.51
O 1.00 2.64 0.81
C 0.33 0.38 1.15
C -0.56 0.34 2.39
H 1.73 -2.09 -2.58
H -0.02 -2.08 -2.36
H 1.01 -2.97 -1.24
H 2.05 -0.81 -0.49
H 1.00 0.08 -1.57
H 0.04 -1.70 0.72
H -1.03 3.00 -0.78
H 1.37 0.28 1.46
H -0.27 1.14 3.08
H -1.61 0.48 2.13
H -0.46 -0.61 2.91

22
transition state, 57.2 kcal/mol above the reactant
C 0.42 -2.01 -1.87
C 0.89 -0.84 -1.02
C 0.24 -0.76 0.32
S -2.25 -0.22 -0.35
C -1.59 1.07 -1.14
F -1.76 1.19 -2.48
C -0.82 2.07 -0.59
C -0.41 2.03 0.75
O -0.32 2.67 1.72
C 0.57 0.23 1.22
C 0.20 0.07 2.67
H 0.95 -2.03 -2.83
H -0.65 -1.95 -2.07
H 0.62 -2.96 -1.36
H 1.97 -0.90 -0.86
H 0.73 0.11 -1.55
H -0.32 -1.62 0.67
H -0.40 2.87 -1.18
H 1.48 0.79 1.01
H 0.24 1.01 3.21
H -0.82 -0.33 2.76
H 0.88 -0.63 3.16

22
product, +35.5 kcal/mol relative to the reactant
C 0.77 -2.02 -1.68
C 0.98 -0.64 -1.08
C 0.48 -0.55 0.33
S -3.19 0.09 -0.59
C -2.27 1.20 -1.34
F -2.24 1.27 -2.68
C -1.42 2.19 -0.76
C -1.30 2.24 0.57
O -1.19 2.31 1.71
C 1.23 -0.23 1.38
C 0.73 -0.18 2.79
H 1.11 -2.06 -2.72
H -0.29 -2.30 -1.67
H 1.32 -2.77 -1.12
H 2.03 -0.37 -1.11
H 0.44 0.09 -1.70
H -0.57 -0.80 0.48
H -0.85 2.88 -1.35
H 2.28 0.00 1.22
H 0.86 0.81 3.22
H -0.33 -0.43 2.84
H 1.27 -0.88 3.43

Changing bonds at start, saddle and product (Å; atoms numbered as listed): C3–S4 1.83, 2.64, 3.84; C8–C10 1.52, 2.10, 3.63